[1,3] hydrogen shift, calculated reaction energy (electronic energies, gas phase; closed-shell steps only; ±0.02 eV)

(reaction energy; eV)
C/N=N/C(C)(O)N=N | C=NNC(C)(O)N=N | -0.03
CCSNC(=O)ON | CCS/N=C(/O)ON | +0.87
CC1CNC(=O)C(F)=N1 | CC1CN=C(O)C(F)=N1 | +0.44
C/C=C/C(=O)CCS | CC=C=C(O)CCS | +1.20
O=C(O)C(=O)C(F)F | O=C(O)C(O)=C(F)F | +0.37
BNC(C)=C=NC | BN=C(C)/C=N/C | -0.43
CC(=O)C(=C=O)CC(F)(F)F | C=C(O)C(=C=O)CC(F)(F)F | +0.78
C=CCC(=O)C(=O)c1ccco1 | C=C/C=C(\O)C(=O)c1ccco1 | -0.10
C=CC(=O)C(=O)S | C=CC(=O)C(O)=S | +0.05
O=C=CCCCl | O=C/C=C/CCl | -0.05